Calculated reaction path (gas phase, no zero-point energy; ±2 kJ/mol)

CSCCOC(C)=O → C=CSC.CC(=O)O (loss of acetic acid)

18
reactant, positions in Å
C 0.023 -0.107 -2.570
C 0.662 -0.561 -1.292
O 1.846 -0.581 -1.070
O -0.269 -0.954 -0.402
C 0.238 -1.422 0.858
C 0.596 -0.286 1.793
S -0.789 0.717 2.367
C -1.086 1.759 0.927
H -0.696 0.682 -2.361
H -0.518 -0.936 -3.021
H 0.790 0.252 -3.246
H 1.116 -2.040 0.675
H -0.565 -2.021 1.275
H 1.028 -0.718 2.697
H 1.353 0.357 1.346
H -1.558 1.202 0.123
H -1.744 2.561 1.252
H -0.150 2.195 0.582

18
transition state, 214 kJ/mol above the reactant
C -0.601 -0.751 -2.689
C 0.030 -0.837 -1.331
O 0.829 0.090 -0.981
O -0.268 -1.809 -0.586
C -0.030 -1.521 1.279
C 0.539 -0.267 1.560
S -0.555 1.012 2.131
C 0.105 2.447 1.258
H -1.392 -0.002 -2.651
H -1.027 -1.709 -2.968
H 0.139 -0.427 -3.416
H 0.584 -2.404 1.372
H -1.092 -1.680 1.396
H 1.529 -0.291 2.008
H 0.815 0.004 0.265
H 0.091 2.294 0.182
H -0.535 3.289 1.516
H 1.118 2.663 1.590

18
product, 42 kJ/mol relative to the reactant
C -0.912 -0.753 -3.167
C -0.566 -1.124 -1.758
O -0.028 -0.089 -1.087
O -0.737 -2.206 -1.257
C 0.359 -1.417 1.929
C 0.722 -0.143 2.112
S -0.419 1.164 2.339
C 0.493 2.489 1.522
H -1.622 0.071 -3.162
H -1.336 -1.612 -3.672
H -0.017 -0.415 -3.687
H 1.108 -2.193 1.872
H -0.677 -1.708 1.841
H 1.769 0.133 2.180
H 0.154 -0.400 -0.185
H 0.538 2.323 0.450
H -0.044 3.412 1.724
H 1.495 2.566 1.937

Changing bonds at start, saddle and product (Å; atoms numbered as listed): O4-C5 1.44, 1.90, 3.46; C6-H15 1.09, 1.35, 2.38; O3-H15 2.64, 1.25, 0.97